Calculated reaction path (gas phase, electronic energies; from a machine-learned potential, ±0.06 eV)

CC(C)(P)[C@@H]1C[C@@H]1CN → CC(C)(P)CC/C=C\N

25
reactant, positions in Å
C -0.74 -1.27 -1.37
C -0.23 -1.09 0.06
C 0.19 -2.45 0.63
P -1.58 -0.47 1.20
C 1.02 -0.22 0.04
C 1.59 0.50 1.23
C 1.13 1.28 0.02
C -0.02 2.24 0.15
N -0.79 2.30 -1.09
H -1.03 -0.30 -1.79
H -1.60 -1.94 -1.40
H 0.05 -1.70 -1.99
H 1.01 -2.86 0.04
H 0.52 -2.36 1.66
H -0.64 -3.16 0.59
H -2.43 -1.59 1.02
H -2.28 0.33 0.27
H 1.77 -0.69 -0.58
H 0.95 0.57 2.10
H 2.64 0.41 1.44
H 1.93 1.65 -0.62
H 0.40 3.21 0.44
H -0.68 1.93 0.95
H -0.19 2.58 -1.86
H -1.51 3.02 -1.02

25
transition state, 3.17 eV above the reactant
C -1.47 -1.59 -1.02
C -0.62 -1.18 0.19
C 0.17 -2.39 0.69
P -1.68 -0.57 1.61
C 0.30 -0.06 -0.21
C 1.32 0.48 0.79
C 1.31 1.96 0.79
C 0.52 2.49 -0.28
N 1.07 2.31 -1.63
H -2.04 -0.75 -1.40
H -2.17 -2.38 -0.75
H -0.82 -1.96 -1.82
H 0.81 -2.77 -0.11
H 0.80 -2.14 1.55
H -0.51 -3.19 1.00
H -2.57 -1.67 1.65
H -2.55 0.24 0.85
H 0.64 -0.09 -1.23
H 1.16 0.10 1.80
H 2.29 0.08 0.46
H 1.55 2.53 1.68
H 0.08 3.47 -0.10
H -0.27 1.51 -0.29
H 1.79 3.00 -1.78
H 0.34 2.49 -2.32

25
product, -0.55 eV relative to the reactant
C -1.91 -1.64 -0.88
C -0.90 -1.17 0.17
C 0.32 -2.09 0.14
P -1.62 -1.25 1.90
C -0.52 0.28 -0.15
C 0.54 0.93 0.75
C 0.76 2.37 0.40
C 1.77 2.83 -0.35
N 2.83 2.07 -0.86
H -2.80 -1.00 -0.88
H -2.23 -2.66 -0.68
H -1.46 -1.60 -1.87
H 0.80 -2.03 -0.84
H 1.05 -1.83 0.90
H 0.02 -3.13 0.30
H -2.19 -2.53 1.78
H -2.84 -0.59 1.61
H -0.15 0.31 -1.18
H 0.23 0.85 1.80
H 1.48 0.38 0.68
H 0.04 3.09 0.76
H 1.84 3.89 -0.56
H -1.42 0.90 -0.13
H 3.22 2.44 -1.71
H 2.64 1.09 -0.95

Changing bonds at start, saddle and product (Å; atoms numbered as listed): C5–C7 1.51, 2.47, 2.51; C8–H23 1.09, 1.26, 3.73; C5–H23 2.89, 1.68, 1.09